Isomers, calculated energies in kcal/mol (electronic energies, gas phase; best shapes found; ±0.5 kcal/mol)

C/C(Cl)=C1/N=NN1  0.0
CC(Cl)=C=NN=N  7.1
CC(Cl)C1=NN=N1  25.3